Calculated reactions and barriers (gas phase, no zero-point energy; closed-shell steps only)

reactant: CC1O[CH2:1]C=CC1=[S:2]
product: CC1O[CH:1]=CC=C1[SH:2]
bonds: broken C1–H3; formed S2–H3
barrier: 2.55 ± 0.02 eV
reaction energy: 0.00 ± 0.02 eV

reactant: C[CH:1]1OCC=CC1=[S:2]
product: C[C:1]1=C([SH:2])C=CCO1
bonds: broken C1–H3; formed S2–H3
barrier: 2.62 ± 0.03 eV
reaction energy: 0.02 ± 0.02 eV

reactant: C1=C[C:2](=[S:3])C([CH3:1])OC1
product: C1=C[C@:2]2([SH:3])[C@H](OC1)[CH2:1]2
bonds: broken C1–H4; formed C1–C2, S3–H4
barrier: 3.02 ± 0.09 eV
reaction energy: 0.82 ± 0.02 eV

reactant: S=C1C=CC[O:3][CH:2]1[CH3:1]
product: S=C(/C=C\C[OH:3])[CH:2]=[CH2:1]
bonds: broken C1–H4, C2–O3; formed O3–H4
barrier: 3.07 ± 0.03 eV
reaction energy: 0.72 ± 0.02 eV

reactant: C[CH:1]1OC[CH:2]=CC1=S
product: C[C:1]1=[O+]C[CH2:2]C=C1[S-]
bonds: broken C1–H3; formed C2–H3
barrier: 3.07 ± 0.09 eV
reaction energy: 0.95 ± 0.09 eV

reactant: CC1OC[CH:1]=CC1=[S:2]
product: C[C@@H]1OC[C@@H:1]2C=C1[S:2]2
bonds: formed C1–S2
barrier: 3.37 ± 0.02 eV
reaction energy: 2.56 ± 0.03 eV